Calculated reactions, lowest barriers found (gas phase, no zero-point energy; products apart; from a machine-learned potential, ±0.8 kcal/mol)

# C=C1OCC1(O)C(Cl)=C=CC
* CC(C#CCl)CC1=C(O)CO1, energy change 16.1 kcal/mol, barrier 46.7 kcal/mol  ([3,3] sigmatropic shift)
* C=CC#CC1(O)COC1=C.Cl, energy change 18.9 kcal/mol, barrier 50.5 kcal/mol  (loss of hydrogen chloride)
* C=C(OC)C(=O)C(Cl)=C=CC, energy change -9.1 kcal/mol, barrier 81.9 kcal/mol
* C=C1OCC1=O.CC=C=CCl, energy change 14.7 kcal/mol, barrier 82.8 kcal/mol